Isomers by computed energy, kJ/mol (gas phase, no zero-point energy; best shapes found; machine-learned potential, ±3 kJ/mol)

isomer,energy
CC/C=C(\Br)C(=S)C=O,0
CCC/C(Br)=C1/SC1=O,12
O=C/C(S)=C(\Br)C1CC1,23
C/C=C/[C@@]1(Br)C(=S)[C@H]1O,131

isomer,energy
F[SiH2]C(F)OCC1CCC1,0
C=CCCCO[SiH2]C(F)F,50
FC(F)[SiH2]OCC1CCC1,62

isomer,energy
C[SiH2]OCc1ccc(C)cc1,0
CC1=C[C@@H]2C(=CC1)CO[Si@@H]2C,38
CC1=C[C@@H]2C(=CC1)CO[Si@H]2C,40
CC1=C[C@@H]2[C@@H](C=C1)CO[Si@H]2C,56
CC1=CCC2=C[C@@H]1[Si@@H](C)OC2,185

isomer,energy
C/C=N\C([SiH3])=C/OC,0
C=C/N=C(/[SiH3])COC,32
CO[C@@H]1C([SiH3])=N[C@H]1C,36
CC/N=C1\[SiH2]C1OC,115
C/C=N\C([SiH2-])/C=[O+]/C,135

isomer,energy
C[C@H]1C[C@H](O)O[C@H]1N,0
C[C@H]1C[C@H](O)N[C@@H]1O,1
C[C@H]1C[C@@H](O)O[C@H]1N,3
C[C@@H](CC=O)[C@H](N)O,29

isomer,energy
C/[N+]([O-])=C/c1ccccc1,0
CN1C=C2C=CC=CC2O1,124
C=[N+](O)[CH-]c1ccccc1,146